Easiest reactions found, calculated (gas phase, electronic energies; products apart; closed-shell steps only)

From CCC(C)(S)N(C)N
  C/C=C(/C)N(C)N.S   barrier 175 ± 2 kJ/mol   energy change 105 ± 2 kJ/mol
  CC.CC(=S)N(C)N   barrier 316 ± 2 kJ/mol   energy change 16 ± 2 kJ/mol
  CCC(C)=S.CNN   barrier 338 ± 2 kJ/mol   energy change 79 ± 2 kJ/mol
  C.CCC(=S)N(C)N   barrier 369 ± 9 kJ/mol   energy change 7 ± 2 kJ/mol

---

From CN1COC2=C=NC=C2C1
  C1=NC=C2CN3COC12C3   barrier 187 ± 9 kJ/mol   energy change -237 ± 9 kJ/mol
  C[N+]1=COc2c[n-]cc2C1   barrier 290 ± 9 kJ/mol   energy change -224 ± 9 kJ/mol

---

From C[BH-](C)/[NH+]=C/[SiH3]
  CB(C)NC[SiH3]   barrier 104 ± 2 kJ/mol   energy change -161 ± 2 kJ/mol
  C[B-]1(C)[NH2+]C1[SiH3]   barrier 178 ± 2 kJ/mol   energy change -52 ± 2 kJ/mol
  CB(C)/N=C\[SiH3].[H][H]   barrier 187 ± 2 kJ/mol   energy change 14 ± 2 kJ/mol
  C.CB/N=C\[SiH3]   barrier 207 ± 2 kJ/mol   energy change 60 ± 2 kJ/mol
  CB(C)N[C][SiH3].[H][H]   barrier 216 ± 2 kJ/mol   energy change 182 ± 2 kJ/mol
  C.C[BH-]1[NH+]=C1[SiH3]   barrier 240 ± 2 kJ/mol   energy change 105 ± 2 kJ/mol
  C[BH-](C)[N+]1=C[SiH2]1.[H][H]   barrier 343 ± 2 kJ/mol   energy change 174 ± 2 kJ/mol

---

From ClC1=C=CCCO1
  C#CC(=O)Cl.C=C   barrier 127 ± 2 kJ/mol   energy change -2 ± 2 kJ/mol
  C=CC#CCl.C=O   barrier 179 ± 2 kJ/mol   energy change 53 ± 2 kJ/mol
  O=CCCC#CCl   barrier 214 ± 2 kJ/mol   energy change -70 ± 2 kJ/mol

---

From C[C@H](CN)O[C@@H](C)N
  CC(O)CN.CC=N   barrier 240 ± 2 kJ/mol   energy change 61 ± 2 kJ/mol
  C=CN.CC(O)CN   barrier 246 ± 2 kJ/mol   energy change 74 ± 2 kJ/mol
  C[C-](C[NH3+])OC(C)N   barrier 306 ± 2 kJ/mol   energy change 279 ± 2 kJ/mol
  C.CC(CN)OC=N   barrier 377 ± 2 kJ/mol   energy change 43 ± 2 kJ/mol

---

From C=CC1(N)OCCO1
  C=CC(=N)OCCO   barrier 179 ± 2 kJ/mol   energy change -5 ± 2 kJ/mol
  C/C=C(/N)OCC=O   barrier 208 ± 2 kJ/mol   energy change 21 ± 2 kJ/mol
  NCC=C1OCCO1   barrier 296 ± 2 kJ/mol   energy change 18 ± 2 kJ/mol
  CC1NC12OCCO2   barrier 321 ± 2 kJ/mol   energy change 65 ± 2 kJ/mol
  C=C.N=C1OCCO1   barrier 360 ± 2 kJ/mol   energy change 50 ± 2 kJ/mol
  C=COC(N)(O)C=C   barrier 360 ± 2 kJ/mol   energy change 26 ± 2 kJ/mol